Isomers by computed energy, kcal/mol (electronic energies, gas phase; best shapes found; from a machine-learned potential, ±0.6 kcal/mol)

C=C[C@H]1[C@@H](O)S[C@](O)(F)N1O < C[C@@H]1O[C@@H](S)[C@H]1N(O)C(=O)F < C/C=C/N(O)C(O)(F)SC=O < C[C@@H]1O[C@H]2S[C@](O)(F)N(O)[C@@H]12
0.0, 1.4, 3.9, 4.1

---

C=C1CC(=S)N(CC)C1 < C=C1CS/C(=N\CC)C1 < C=C1CN=C(SCC)C1 < CC12CCN(C1)C(=S)C2 < C=C1C=C(S)N(CC)C1
0.0, 6.7, 7.9, 8.7, 17.6